Calculated reaction energies (electronic energies, gas phase; ±0.5 kcal/mol)

**CN/C=N\C(C)=S**
* C/N=C\N=C(\C)S, energy change 11.4 kcal/mol  ([1,5] hydrogen shift)
* CS/C(C)=N\C=N, energy change 9.2 kcal/mol  ([1,5] shift of a group)